Isomers, calculated energies in kcal/mol (gas phase, electronic energies; best shapes found)

CC1CCC(=S)C(N)=N1 < CC1CC=C(S)C(=N)N1 ≈ CC1CC=C(S)C(N)=N1 ≈ CC1=NC(N)=C(S)CC1 < CC1CC=C([S-])C(N)=[NH+]1 < CC1CC=NC(N)=C1S < CC1C=CC(S)=C(N)N1 < C=C/C(S)=C(N)\N=C\C < CC(C/C=C/S)N=C=N < C=CC(S)C(=N)/N=C/C
0, 2 ± 1, 2 ± 1, 2 ± 1, 6 ± 1, 7 ± 1, 8 ± 1, 24 ± 1, 26 ± 1, 29 ± 1

C=C(N)BCN < CC(=N)BCN < [CH-]=C([NH3+])BCN
0, 4 ± 1, 65 ± 1

C[C@@H]1N[C@@H](Cl)OC(C)(C)[C@H]1O < CC(C)O[C@H](Cl)N[C@@H](C)C=O < CCNC(Cl)OC(C)(C)C=O < C=C[C@H](O)C(C)(C)O[C@@H](N)Cl
0, 13 ± 1, 15 ± 1, 19 ± 1

CC(C)(C(=O)O)/C(Cl)=N\O < CC1(C)C(Cl)=NOC1(O)O < CC(C)(C(=O)O)C(Cl)N=O
0, 4 ± 1, 14 ± 1

C=C1NC(OC#N)[C]N1C < C[N+]1=C(N)CC(OC#N)=[C-]1 < CC(=N)N(C)C#COC#N < C=C(N)N(C)C#COC#N
0, 8 ± 1, 18 ± 1, 26 ± 1

CS(=O)COC=C1C=CC(=[NH2+])C=C1 < C[S+]1COC(c2ccc(N)cc2)O1 < C=S(C)(=O)OC=C1C=CC(=[NH2+])C=C1 < CC(OC[S+]=O)c1ccc(N)cc1 < C[S+]1COC(C2C=CC(=N)C=C2)O1
0, 5 ± 1, 28 ± 1, 28 ± 2, 38 ± 1